Loss of propene, calculated reaction energy and barrier (gas phase, electronic energies; products apart; closed-shell steps only; from a machine-learned potential, ±0.6 kcal/mol)

reaction energy, barrier in kcal/mol
BCCOCC=C → BCC=O.C=CC: 0, 48
CCCOC(=O)CP(=O)(OC)OC → C=CC.COP(=O)(CC(=O)O)OC: 17, 71
CC(C)CC(=O)OCF → C=C(O)OCF.C=CC: 51, 71
CCCC(C)SC(C)C → C=CC.CCCC(C)S: 24, 73
CCCC(=O)OC → C=CC.CO[C]O: 73, 90
CC(C)c1ccc(Cl)o1 → C=CC.Clc1ccco1: 29, 116